Easiest reactions found, calculated (gas phase, electronic energies; closed-shell steps only; ±0.5 kcal/mol)

Start: CC[C@H]1O[C@@H](C)CC(C)=C1C
  C/C=C/C(C)=C(/C)C(O)CC   reaction energy 14.2 kcal/mol, barrier 75.2 kcal/mol